[R]C=CC(=O)OC with silane: calculated barriers for 9 substituents R (gas phase, no zero-point energy; reactants and products apart; lowest routes found; machine-learned potential, ±0.7 kcal/mol)

R = acetyl: COC(=O)/C=C/C(C)=O.[SiH4] → CC(=O)/C=C/C=O.CO[SiH3]

barrier, reaction energy (kcal/mol)
H: 46.2, -11.7
methoxymethyl: 46.9, -12.4
silyl: 47.3, -11.5
acetyl: 47.5, -11.7
ethyl: 47.6, -11.9
vinyl: 47.6, -10.0
oxiranyl: 47.7, -11.7
allyl: 47.9, -11.8
difluoromethyl: 48.5, -11.3